[1,3] hydrogen shift: 15 computed examples (electronic energies, gas phase; closed-shell steps only)

barrier, reaction energy in kJ/mol
- OC1=CC=C=N1 → [O-]C1=CC=C=[NH+]1: 127 ± 9, -141 ± 9
- C=NBC(C)=O → C#[N+][BH2-]C(C)=O: 175 ± 2, +69 ± 2
- CCC(=C=CS)CF → CC/C(=C/C=S)CF: 197 ± 2, -65 ± 2
- C=C(O)N(O)C(=S)CC → CCC(=S)N(O)C(C)=O: 226 ± 3, -85 ± 3
- NC1=NSC1(F)C=O → N=C1NSC1(F)C=O: 253 ± 2, +27 ± 2
- N=C=C=NCCl → N=C=C/N=C/Cl: 255 ± 2, -83 ± 2
- CCN(C)CCCl → CC[NH+](C)C[CH-]Cl: 259 ± 2, +237 ± 2
- C/C=N/C(C)(C)C(C)F → C=CNC(C)(C)C(C)F: 281 ± 3, +20 ± 3
- C=C1ON(C)CC1C=O → C=C1ON(C)C/C1=C\O: 286 ± 3, +26 ± 3
- CC1=CCC1(N)N → CC1=C[CH-]C1(N)[NH3+]: 298 ± 2, +283 ± 2
- CNN(CO)C(=O)S → C[NH2+]N([CH-]O)C(=O)S: 298 ± 2, +290 ± 2
- CC(C)(O)C(=O)C(O)F → CC(C)(O)/C(O)=C(/O)F: 352 ± 3, +78 ± 3
- O=C1N=CCC1O → OC1=C(O)N=CC1: 355 ± 2, +46 ± 2
- N[C@H]1CN2N[C@H]2C1=O → NC1CN2NC2=C1O: 368 ± 2, +206 ± 2
- C#C[SiH](C)CC1=CCC1=N → C#C[SiH](C)CC1=CC=C1N: 370 ± 3, +159 ± 3